Lowest calculated barriers found (gas phase, no zero-point energy; products apart)

{
  "reactant": "C/C=C(/O)C(C)(C)CF",
  "reactions_kj_mol": [
    {
      "product": "CCC(=O)C(C)(C)CF",
      "barrier": 226,
      "reaction_energy": -65,
      "error": 3,
      "type": "[1,3] hydrogen shift"
    },
    {
      "product": "CC#CC(C)(C)CF.O",
      "barrier": 319,
      "reaction_energy": 85,
      "error": 3,
      "type": "loss of water"
    },
    {
      "product": "C.C=C/C(O)=C(\\C)CF",
      "barrier": 341,
      "reaction_energy": 63,
      "error": 9,
      "type": "loss of methane"
    },
    {
      "product": "C=CC(O)=C(C)C.CF",
      "barrier": 345,
      "reaction_energy": 84,
      "error": 9,
      "type": "loss of fluoromethane"
    },
    {
      "product": "CC(C)CF.CC=C=O",
      "barrier": 396,
      "reaction_energy": 56,
      "error": 3
    }
  ]
}


{
  "reactant": "CCN1C(=O)C(=C=CCl)C1C",
  "reactions_kj_mol": [
    {
      "product": "C/C=N/C(C)C(=C=O)/C=C\\Cl",
      "barrier": 227,
      "reaction_energy": -23,
      "error": 3
    },
    {
      "product": "CC=C=C=CCl.CCN=C=O",
      "barrier": 263,
      "reaction_energy": 84,
      "error": 3,
      "type": "retro-[2+2] cycloaddition"
    },
    {
      "product": "CCN1C2=C(C=C(Cl)O2)C1C",
      "barrier": 392,
      "reaction_energy": 88,
      "error": 3
    }
  ]
}